Easiest reactions found, calculated (electronic energies, gas phase; products apart)

From CC(N)(N)/N=C/OC(C)([SiH3])Br
- CC(Br)[SiH2]N(C=O)C(C)(N)N: activation energy 155 ± 3 kJ/mol   ΔE = -175 ± 3 kJ/mol
- Br.C=C([SiH3])O/C=N/C(C)(N)N: activation energy 167 ± 3 kJ/mol   ΔE = +82 ± 3 kJ/mol
- CC(=N)/N=C/OC(C)([SiH3])Br.N: activation energy 223 ± 3 kJ/mol   ΔE = +51 ± 3 kJ/mol
- C.CC([SiH3])(Br)O/C=N/C(=N)N: activation energy 400 ± 9 kJ/mol   ΔE = +30 ± 3 kJ/mol